Loss of acetylene: 10 computed examples (electronic energies, gas phase; products apart; closed-shell steps only; ±0.6 kcal/mol)

(barrier, reaction energy; kcal/mol)
- C#CC(C)(O)/C(CN)=C(\N)S → C#C.C/C(O)=C(\CN)C(=N)S: 50.5, +5.6
- C=CC(C)(OCC)C(C)=S → C#C.CCO/C(C)=C(\C)S: 63.7, +40.0
- C=CC(CC1CC1)N=C → C#C.C/N=C/CC1CC1: 68.9, +36.0
- C=CC(C=N)(CC)OC → C#C.CC/C(=C\N)OC: 69.6, +40.4
- C=CC(C)(/C=C/C)NC → C#C.CC/C=C(/C)NC: 72.8, +33.6
- C=CC(O)C(N)=S → C#C.N/C(S)=C\O: 74.1, +53.5
- C=CC(C)(C)C(=O)Br → C#C.CC(C)=C(O)Br: 76.4, +56.2
- C=COC(CC)CNC → C#C.CCC(O)CNC: 79.7, +31.6
- C#CC(C=N)(CC)CC → C#C.C/C=C(/C=N)CC: 103.4, +20.5
- C#CC(C)CC(C)(C)N → C#C.C/C=C/C(C)(C)N: 105.4, +26.5